Computed reactions, easiest found (gas phase, no zero-point energy; reactants and products apart; ±3 kJ/mol)

CC(=O)CN(N)C(C)NN
→ C[C@H]1N(N)C[C@@](C)(O)N1N: barrier 141 kJ/mol, energy change -16 kJ/mol
→ C=NC(C)NN.CC(N)=O: barrier 229 kJ/mol, energy change -83 kJ/mol
→ CC(=O)/C=N/C(C)NN.N: barrier 242 kJ/mol, energy change -57 kJ/mol  (loss of ammonia)
→ C/C=N/N.CC(=O)CNN: barrier 247 kJ/mol, energy change 36 kJ/mol
→ C/C(O)=C\N(N)C(C)NN: barrier 288 kJ/mol, energy change 54 kJ/mol  ([1,3] hydrogen shift)


CB1CC(C)O1.C[C@H]1CO[C@@H]1S
→ CB1OC[C@H](C)[C@@H](S)C[C@H](C)O1: barrier 155 kJ/mol, energy change -305 kJ/mol


C=C1N=CN=CN1
→ C=C=N/C=N\C=N: barrier 181 kJ/mol, energy change 154 kJ/mol  (ring opening)
→ Cc1ncncn1: barrier 228 kJ/mol, energy change -82 kJ/mol  (hydrogen shift)
→ C=C1N=CN2CN12: barrier 380 kJ/mol, energy change 207 kJ/mol
→ C1=N[C@H]2N[C@]23CN13: barrier 382 kJ/mol, energy change 304 kJ/mol